Calculated reaction path (electronic energies, gas phase; ±3 kJ/mol)

COCC=C=CC(F)(F)F → C=C/C=C/C(F)(F)F.C=O (loss of formaldehyde)

17
reactant, positions in Å
C -1.162 -1.635 -0.573
C -0.536 -0.549 -0.941
C 0.121 0.521 -1.291
C -1.904 -1.721 0.720
F -3.196 -2.015 0.518
F -1.407 -2.696 1.494
F -1.855 -0.589 1.419
C 1.561 0.764 -0.914
O 1.712 1.941 -0.158
C 1.224 1.801 1.163
H -1.175 -2.530 -1.180
H -0.377 1.294 -1.867
H 2.153 0.910 -1.816
H 1.953 -0.102 -0.372
H 1.392 2.750 1.661
H 1.766 1.012 1.693
H 0.159 1.566 1.179

17
transition state, 184 kJ/mol above the reactant
C -1.225 -1.173 -0.137
C -0.297 -0.235 -0.377
C 0.451 0.152 -1.485
C -2.015 -1.219 1.119
F -3.335 -1.252 0.873
F -1.743 -2.323 1.837
F -1.788 -0.172 1.921
C 1.778 0.701 -1.207
O 1.503 1.845 -0.283
C 1.234 1.468 0.947
H -1.422 -1.981 -0.827
H -0.035 0.396 -2.418
H 2.269 1.138 -2.068
H 2.461 0.044 -0.665
H 0.674 2.179 1.535
H 1.889 0.739 1.418
H 0.029 0.419 0.553

17
product, -36 kJ/mol relative to the reactant
C -1.206 -1.363 -0.784
C -0.234 -0.457 -0.654
C 0.389 0.197 -1.792
C -1.852 -2.029 0.378
F -3.167 -1.757 0.423
F -1.746 -3.364 0.302
F -1.333 -1.656 1.552
C 1.363 1.105 -1.657
O 1.419 1.293 1.888
C 1.529 2.263 2.598
H -1.598 -1.657 -1.748
H 0.039 -0.081 -2.779
H 1.814 1.572 -2.519
H 1.723 1.388 -0.677
H 1.002 3.202 2.374
H 2.159 2.249 3.498
H 0.124 -0.182 0.330

Bond lengths, start to saddle to product (Å; atoms in order): C8-O9 1.41, 1.50, 3.55; C10-H17 1.09, 1.65, 3.62; C2-H17 3.07, 1.18, 1.08